Calculated reactions, lowest barriers found (gas phase, electronic energies; from a machine-learned potential)

Reactions of C=C1CC(N=O)O1

| product | reaction energy (kcal/mol) | barrier (kcal/mol) |
|---|---|---|
| O=C1CC=NOC1 | -40.4 ± 0.5 | 39.9 ± 2.1 |
| C=C1CON=CO1 | -27.1 ± 0.5 | 43.1 ± 2.1 |
| O=C1CC2ON2C1 | -33.6 ± 0.5 | 63.4 ± 2.1 |
| C=C(CC=O)N=O | -17.8 ± 0.5 | 66.4 ± 0.5 |